Loss of acetaldehyde, calculated barrier and reaction energy (gas phase, no zero-point energy; products apart; closed-shell steps only)

(barrier, reaction energy; kcal/mol)
C=CN([C@H](C)O)[C@H](C)O → C/C=N\C(C)O.CC=O: 51.0 ± 0.6, +10.1 ± 0.7
CCSC#CC#CC(C)O → C#CC#CSCC.CC=O: 76.8 ± 0.7, +15.9 ± 0.7
CC(O)N/C(F)=C/N → CC=O.N=C(F)CN: 37.8 ± 0.6, +5.7 ± 0.6
CC[C@H](O)[C@H](O)[C@@H](C)O → CC=O.CCC(O)CO: 93.3 ± 0.4, +16.4 ± 0.4
C[C@H]1OC[C@]1(C)C=O → CC1=COC1.CC=O: 73.9 ± 0.3, +30.3 ± 0.3
CCPC([SiH3])C(C)=O → CC/P=C\[SiH3].CC=O: 60.8 ± 0.6, +30.0 ± 0.6